Calculated relative energies of isomers, kJ/mol (electronic energies, gas phase; best shapes found; machine-learned potential, ±1.6 kJ/mol)

| isomer | energy |
|---|---|
| B1C=NNS1 | 0 |
| N=[N+]=C=[BH-]S | 114 |
| [BH2-]=C1[NH+]2N=S12 | 228 |
| N=NC1=[S+][BH2-]1 | 237 |
| BC1=NNS1 | 238 |
| BC#[N+]N[S-] | 343 |

| isomer | energy |
|---|---|
| O=C/C=C1\BCN=N1 | 0 |
| O/C=C\C1=NN=CB1 | 17 |
| O/C=C/C1=NN=CB1 | 51 |
| OC=C=C1[BH-]=C[NH+]=N1 | 77 |
| OC=C=C1BCN=N1 | 95 |